Easiest reactions found, calculated (gas phase, no zero-point energy; reactants and products apart; closed-shell steps only; machine-learned potential)

reaction, reaction energy, barrier (eV)
N.N=CC=O -> N=CC(N)O | -0.46 ± 0.02 | 1.36 ± 0.02
N.N=CC=O -> N[C@@H]1N[C@@H]1O | 0.13 ± 0.02 | 1.51 ± 0.02
N.N=CC=O -> NC(N)C=O | -0.63 ± 0.02 | 1.89 ± 0.02
N.N=CC=O -> NN/C=C\O | 0.64 ± 0.02 | 1.96 ± 0.02
N.N=CC=O -> C=N.NC=O | -0.33 ± 0.02 | 2.95 ± 0.02
OB1NCC1Br.[C-]#[N+]NC(=C)C -> [C-]#[N+]NB(O)NCC(Br)C(=C)C | -2.23 ± 0.04 | 2.87 ± 0.04
Br.C=N -> NCBr | -1.00 ± 0.01 | 0.20 ± 0.01
Br.C=N -> Br.[C-]#[NH+].[H][H] | 1.37 ± 0.01 | 2.74 ± 0.01
Br.C=N -> N=CBr.[H][H] | 0.45 ± 0.01 | 2.87 ± 0.01
Br.C=N -> C=NBr.[H][H] | 1.39 ± 0.01 | 4.17 ± 0.02
CC[C@@H]1[C@@H](N)BC[C@@H]1C -> CC[C@@H]1C=[NH+][BH2-]C[C@@H]1C | -0.44 ± 0.03 | 1.68 ± 0.03
CC[C@@H]1[C@@H](N)BC[C@@H]1C -> CCC1=CBCC1C.N | 0.03 ± 0.03 | 3.09 ± 0.03
O=NC#CC1CCNC1 -> ON=C=C=C1CCNC1 | -0.62 ± 0.03 | 2.34 ± 0.03
O=NC#CC1CCNC1 -> ON=C=C1[C@H]2CNC[C@@H]12 | -0.40 ± 0.03 | 2.68 ± 0.03
O=NC#CC1CCNC1 -> N#CC(=O)C1CCNC1 | -3.80 ± 0.03 | 2.74 ± 0.03
O=NC#CC1CCNC1 -> C=NCC(C)C#CN=O | 0.44 ± 0.03 | 4.55 ± 0.03
O=C(N=S)[C@@H]1[C@H]2C[C@]21O -> O=C1CC=C1/C(O)=N\S | -2.05 ± 0.09 | 1.01 ± 0.09
O=C(N=S)[C@@H]1[C@H]2C[C@]21O -> C=CC(=O)/C=C(\O)N=S | -1.77 ± 0.09 | 1.51 ± 0.09
O=C(N=S)[C@@H]1[C@H]2C[C@]21O -> O=C1CCC1C(=O)N=S | -1.55 ± 0.09 | 3.03 ± 0.09
O=C(N=S)[C@@H]1[C@H]2C[C@]21O -> C[C@H]1C(=O)[C@@H]1C(=O)N=S | -0.75 ± 0.09 | 3.23 ± 0.09